Loss of carbon monoxide, calculated (gas phase, no zero-point energy; products apart; closed-shell steps only; machine-learned potential)

reaction energy, barrier in kcal/mol
C=CC(C)SC=O | C=CC(C)S.[C-]#[O+] | +5.8 ± 0.5 | 61.8 ± 0.5
O=C1CN[C@H]2CC[C@@]2(O)O1 | O[C@@]12CC[C@@H]1NCO2.[C-]#[O+] | +17.5 ± 0.7 | 70.3 ± 0.7
C[C@H]1C(=O)O[C@H]1C | C[C@H]1O[C@H]1C.[C-]#[O+] | +29.0 ± 0.3 | 88.8 ± 0.3
CC1N=CCOC1=C=O | CC1=COCC=N1.[C-]#[O+] | -13.6 ± 0.6 | 64.9 ± 0.6
C/C(=C/F)C(=O)OC=N | C/C(=C/F)NC=O.[C-]#[O+] | -3.4 ± 0.6 | 58.0 ± 0.7
NC(=C=O)CC1CCO1 | N=CCC1CCO1.[C-]#[O+] | -7.7 ± 0.6 | 73.2 ± 0.7